COC(=O)C=O with 14 partners: lowest calculated barriers found (gas phase, no zero-point energy; relative to separate molecules)

| partner | products | barrier (kJ/mol) | reaction energy (kJ/mol) |
|---|---|---|---|
| dimethylborane | COC(=O)COB(C)C | 18 ± 3 | -251 ± 3 |
| formic acid | COC(=O)C(O)OC=O | 39 ± 2 | -61 ± 2 |
| vinyl alcohol | COC(=O)C(O)CC=O | 42 ± 2 | -127 ± 2 |
| hydrogen bromide | COC(O)(Br)C=O | 64 ± 2 | 7 ± 2 |
| pyrrole | COC(=O)[C@H]1O[C@H]2C=C[C@@H]1N2 | 85 ± 3 | 30 ± 3 |
| isoprene | C=CC(=C)CC(O)C(=O)OC | 91 ± 2 | -87 ± 2 |
| aniline | COC(=O)C(O)Nc1ccccc1 | 118 ± 4 | -72 ± 4 |
| phenol | COC(=O)[C@H]1O[C@@]2(O)C=C[C@@H]1C=C2 | 119 ± 2 | 57 ± 2 |
| hydrogen fluoride | CO[C@]1(O)O[C@H]1F | 126 ± 2 | 82 ± 2 |
| 2-methoxybutadiene | C=C=C(CC(O)C(=O)OC)OC | 131 ± 2 | -19 ± 2 |
| phosphaethene | COPCC(=O)C=O | 139 ± 3 | -113 ± 2 |
| imidazole | COC(=O)[C@H](O)[C@H]1C=NC=N1 | 143 ± 3 | -24 ± 3 |
| methyl vinyl ether | COC(CC(=O)C=O)OC | 182 ± 2 | -40 ± 2 |
| N,N-dimethylvinylamine | C=CN(C)COCC(=O)OC | 210 ± 3 | -58 ± 3 |